Calculated reaction path (gas phase, no zero-point energy; ±0.5 kcal/mol)

CNCC(O)(Cl)Cl → CNCC(=O)Cl.Cl (loss of hydrogen chloride)

Reactant (Å):
C -1.31 -0.33 1.61
N -0.13 -0.60 0.81
C 0.04 0.36 -0.25
C 1.34 0.18 -1.02
O 1.47 1.11 -2.03
Cl 1.35 -1.49 -1.73
Cl 2.74 0.37 0.02
H -1.18 0.62 2.13
H -2.24 -0.27 1.03
H -1.42 -1.11 2.36
H -0.18 -1.53 0.42
H -0.77 0.34 -1.00
H 0.08 1.36 0.18
H 0.78 0.95 -2.68

Transition state (Å), 28 kcal/mol above it:
C -1.26 -0.41 1.59
N -0.05 -0.51 0.80
C 0.06 0.55 -0.17
C 1.39 0.57 -0.85
O 1.56 0.96 -2.05
Cl 0.60 -1.56 -2.13
Cl 2.76 0.50 0.12
H -1.22 0.49 2.21
H -2.17 -0.36 0.98
H -1.33 -1.27 2.25
H -0.04 -1.38 0.27
H -0.71 0.55 -0.95
H 0.03 1.51 0.36
H 0.94 0.32 -2.56

Product (Å), at -6 kcal/mol:
C -1.15 -0.51 1.50
N 0.07 -0.47 0.70
C 0.18 0.78 -0.03
C 1.55 0.84 -0.65
O 1.83 0.44 -1.74
Cl -0.44 -1.56 -2.77
Cl 2.80 1.49 0.41
H -1.08 0.24 2.29
H -2.06 -0.33 0.92
H -1.23 -1.49 1.97
H 0.05 -1.23 0.03
H -0.56 0.90 -0.83
H 0.07 1.61 0.67
H 0.53 -0.74 -2.61

Changing bonds at start, saddle and product (Å; atoms numbered as listed): C4-Cl6 1.81, 2.61, 3.78; O5-H14 0.96, 1.03, 1.96; Cl6-H14 2.67, 1.96, 1.29